Computed reactant, transition state and product (electronic energies, gas phase; from a machine-learned potential, ±0.6 kcal/mol)

O=C1ONC[C@H](F)[C@@H]1Cl → N=C[C@H](F)[C@H](Cl)C(=O)O

Reactant (Å):
O -2.303 -0.046 1.424
C -1.357 0.224 0.755
O -1.514 0.523 -0.565
N -0.270 0.979 -1.159
C 0.623 -0.175 -1.221
C 0.898 -0.643 0.211
F 0.475 -1.953 0.331
C 0.104 0.224 1.181
Cl 0.294 -0.317 2.842
H -0.587 1.222 -2.090
H 1.534 0.158 -1.717
H 0.192 -1.014 -1.770
H 1.953 -0.624 0.471
H 0.480 1.242 1.107

Transition state (Å), 58.5 kcal/mol above it:
O -1.751 -0.677 0.296
C -1.192 0.420 0.580
O -1.373 1.460 -0.114
N 0.082 0.927 -1.461
C 0.323 -0.366 -1.098
C 1.043 -0.426 0.237
F 1.211 -1.742 0.570
C 0.141 0.333 1.294
Cl 0.095 -0.513 2.835
H -0.470 0.951 -2.322
H 0.601 -1.060 -1.894
H -0.745 -0.885 -0.784
H 2.020 0.051 0.200
H 0.537 1.328 1.460

Product (Å), at -29.3 kcal/mol:
O -1.987 -0.893 0.455
C -1.460 0.327 0.642
O -2.121 1.318 0.556
N 0.806 1.190 -1.636
C 0.862 -0.042 -1.351
C 0.930 -0.463 0.095
F 0.564 -1.808 0.168
C 0.031 0.379 0.983
Cl 0.239 -0.126 2.680
H 0.788 1.333 -2.642
H 0.884 -0.860 -2.072
H -1.308 -1.571 0.562
H 1.954 -0.400 0.463
H 0.339 1.415 0.898

Bond lengths, start to saddle to product (Å; atoms in order): O3–N4 1.45, 2.05, 3.66; C5–H12 1.09, 1.23, 3.27; O1–H12 4.17, 1.49, 0.97


C[Si](C)(C)CC(S)=C=O → C[Si](C)(C)CC1SC1=O

Reactant (Å):
C 0.763 -2.043 -0.132
C -0.567 -1.342 -0.291
C 1.621 -2.213 -1.121
O 2.369 -2.372 -1.997
S 1.303 -2.761 1.384
Si -0.467 0.522 -0.016
C 0.416 0.893 1.588
C -2.202 1.214 0.029
C 0.492 1.258 -1.439
H -1.267 -1.803 0.409
H -0.970 -1.520 -1.293
H 1.786 -1.662 1.984
H 1.460 0.581 1.541
H 0.405 1.966 1.789
H -0.052 0.388 2.434
H -2.737 0.996 -0.896
H -2.773 0.788 0.855
H -2.189 2.297 0.158
H -0.026 1.102 -2.387
H 1.483 0.808 -1.522
H 0.628 2.332 -1.307

Transition state (Å), 42.4 kcal/mol above it:
C 0.782 -2.038 0.062
C -0.543 -1.320 0.018
C 1.738 -1.910 -0.872
O 2.603 -1.807 -1.629
S 0.994 -3.700 0.936
Si -0.435 0.566 -0.007
C 0.430 1.105 1.556
C -2.174 1.237 -0.064
C 0.525 1.144 -1.502
H -1.063 -1.607 0.936
H -1.148 -1.709 -0.804
H 1.362 -2.170 1.160
H 1.448 0.713 1.602
H 0.494 2.192 1.614
H -0.102 0.753 2.440
H -2.689 0.926 -0.973
H -2.759 0.890 0.789
H -2.170 2.328 -0.042
H 0.071 0.796 -2.431
H 1.563 0.807 -1.488
H 0.543 2.235 -1.533

Product (Å), at -5.0 kcal/mol:
C 0.829 -1.941 0.415
C -0.513 -1.301 0.211
C 1.642 -2.377 -0.717
O 2.290 -2.028 -1.652
S 1.034 -3.807 0.092
Si -0.410 0.582 0.030
C 0.414 1.280 1.555
C -2.156 1.226 -0.110
C 0.574 1.008 -1.491
H -1.160 -1.538 1.060
H -0.987 -1.722 -0.679
H 1.381 -1.643 1.300
H 1.457 0.967 1.626
H 0.402 2.371 1.535
H -0.096 0.959 2.465
H -2.649 0.837 -1.001
H -2.757 0.946 0.756
H -2.159 2.315 -0.179
H 0.077 0.650 -2.395
H 1.567 0.558 -1.467
H 0.691 2.089 -1.582

Bond lengths, start to saddle to product (Å; atoms in order): S5–H12 1.34, 1.59, 2.50; C1–H12 2.38, 1.25, 1.08; C3–S5 2.58, 2.65, 1.75